Calculated reactions, lowest barriers found (gas phase, electronic energies; products apart; ±2 kJ/mol)

Reactions of O=C(F)C(=O)C(F)Cl
→ O=C(F)C(F)Cl.[C-]#[O+]: energy change -11 kJ/mol, Ea = 172 kJ/mol  (loss of carbon monoxide)
→ O=C(F)[C@]1(Cl)O[C@@H]1F: energy change 65 kJ/mol, Ea = 237 kJ/mol
→ O=C(F)/C(O)=C(\F)Cl: energy change 10 kJ/mol, Ea = 324 kJ/mol  ([1,3] hydrogen shift)